Calculated reaction energies (gas phase, no zero-point energy; products apart)

CCC(C)C(=O)C(C)=S
* C=C1S[C@]1(O)[C@H](C)CC, reaction energy 74 ± 3 kJ/mol
* C/C=C/C.CC(S)=C=O, reaction energy 131 ± 3 kJ/mol
* C=CCC.CC(S)=C=O, reaction energy 141 ± 3 kJ/mol
* CC/C(C)=C(\[O-])C(C)=[SH+], reaction energy 175 ± 9 kJ/mol
* C=C(S)C(=O)C(C)CC, reaction energy 5 ± 3 kJ/mol
* CC/C(C)=C(\O)C(C)=S, reaction energy 18 ± 3 kJ/mol
C#C/C(=C/N)OC#CCN
* NC=C=C=CC(=C=O)CN, reaction energy -150 ± 3 kJ/mol
* C#CC(=O)C=N.C#CCN, reaction energy 1 ± 3 kJ/mol
* C#C[C@H]1OC#CCN[C@H]1N, reaction energy 77 ± 3 kJ/mol
C#C/C(C)=C\PC
* C=C=C(C)/C=P/C, reaction energy -16 ± 2 kJ/mol